Easiest reactions found, calculated (gas phase, electronic energies; reactants and products apart; closed-shell steps only; machine-learned potential)

{"reactant": "C=C=C=COC(=C)C", "reactions_kj_mol": [{"product": "C#CC(=C)CC(C)=O", "reaction_energy": -122, "barrier": 110, "error": 1, "type": "[3,3] sigmatropic shift"}]}

{"reactant": "C[C@H]1CO[C@@H](S)[C@@]1(C)[C@H](C)S", "reactions_kj_mol": [{"product": "C[C@@H](CO)[C@@](C)(C=S)[C@H](C)S", "reaction_energy": 53, "barrier": 147, "error": 3}, {"product": "C=C([C@@H](C)CO)[C@H](C)S.[CH]S", "reaction_energy": 355, "barrier": 419, "error": 3}]}

{"reactant": "C=CC=C.O=C(O)CC1CO1", "reactions_kj_mol": [{"product": "C=C[C@H](C)OC(=O)C[C@@H]1CO1", "reaction_energy": -57, "barrier": 151, "error": 2, "type": "addition"}, {"product": "C/C=C\\COC(=O)CC1CO1", "reaction_energy": -52, "barrier": 154, "error": 2, "type": "addition"}, {"product": "O[C@]1(C[C@@H]2CO2)CC=CCO1", "reaction_energy": -45, "barrier": 165, "error": 2, "type": "[4+2] cycloaddition"}, {"product": "O[C@]1(C[C@H]2CO2)CC=CCO1", "reaction_energy": -47, "barrier": 166, "error": 2, "type": "[4+2] cycloaddition"}, {"product": "C=CCCOC(=O)CC1CO1", "reaction_energy": -50, "barrier": 168, "error": 2, "type": "addition"}, {"product": "C=C[C@H](C)[C@H]1O[C@@H]1CC(=O)O", "reaction_energy": -107, "barrier": 253, "error": 9, "type": "addition"}, {"product": "O=C(O)CC1CCC=CCO1", "reaction_energy": -180, "barrier": 256, "error": 9}]}

{"reactant": "CC(=O)C1CO1.Oc1ccccc1", "reactions_kj_mol": [{"product": "C[C@](O)([C@@H]1CO1)[C@@H]1C=CC=CC1=O", "reaction_energy": 19, "barrier": 98, "error": 2, "type": "addition"}, {"product": "C[C]O.c1ccc(OC2CO2)cc1", "reaction_energy": 257, "barrier": 427, "error": 2}]}

{"reactant": "CC(CS)N(C)N", "reactions_kj_mol": [{"product": "C=NC(C)CS.N", "reaction_energy": -46, "barrier": 305, "error": 2, "type": "loss of ammonia"}, {"product": "C/N=C(\\C)CS.N", "reaction_energy": -56, "barrier": 317, "error": 2, "type": "loss of ammonia"}, {"product": "C=S.CCN(C)N", "reaction_energy": 117, "barrier": 347, "error": 2}]}

{"reactant": "C/N=N/C1CO1.Cc1ccoc1O", "reactions_kj_mol": [{"product": "C[C@H]1C=CO[C@]1(O)N(C)/N=C1/CO1", "reaction_energy": -28, "barrier": 171, "error": 4, "type": "addition"}]}